Calculated relative energies of isomers, kJ/mol (electronic energies, gas phase; best shapes found; from a machine-learned potential, ±3 kJ/mol)

| isomer | energy |
|---|---|
| CC1(Br)CCC=CS1 | 0 |
| CC1(SBr)C=CCC1 | 11 |
| C/C(Br)=C\CCC=S | 94 |
| C[C@@]1(Br)CC[C@@H]1C=S | 97 |
| C/C(Br)=C\C/C=C\S | 97 |

| isomer | energy |
|---|---|
| C[C@@]1(N)POCO[C@]1(F)CN | 0 |
| CO[C@](F)(CN)[C@](C)(N)P=O | 48 |
| C/C(N)=P/OCOC(F)CN | 52 |
| C[C@@](N)(P)[C@@](F)(CN)OC=O | 54 |

| isomer | energy |
|---|---|
| CSC(C)=C=C=NN | 0 |
| C=C(C#CNN)SC | 40 |
| C/[S+]=C(/C)C#CN[NH-] | 115 |

| isomer | energy |
|---|---|
| CC(C(=O)O)N(C)NO | 0 |
| CN(NO)C(C)(O)C=O | 64 |
| CC(OC=O)N(C)[NH2+][O-] | 111 |
| CN(NO)[C@@]1(C)O[C@H]1O | 128 |
| C[C-](OC=O)N(C)[NH2+]O | 308 |